Easiest reactions found, calculated (gas phase, electronic energies; machine-learned potential, ±0.02 eV)

Reactions of O=C=C=NC1=CNC1

| product | reaction energy (eV) | barrier (eV) |
|---|---|---|
| C=C(C=N)N=C=C=O | -0.54 | 1.28 |
| N=CC1=NC(=C=O)C1 | -1.27 | 1.28 |
| O=C=C1N=C2CNC12 | 0.73 | 1.66 |
| O=C=C/N=C1/C=NC1 | -1.11 | 2.99 |